Calculated reaction energies (gas phase, electronic energies; reactants and products apart; closed-shell steps only; from a machine-learned potential, ±3 kJ/mol)

C=C1NOC1=N.C[C@H]1O[C@@H](O)S1
* C=C(NO)C(=N)O[C@@H]1O[C@H](C)S1, ΔE -98 kJ/mol


CCCC(ON)C(C)(C)NN
* CC/C=C\C(C)(C)NN.NO, ΔE 71 kJ/mol